Calculated relative energies of isomers, kJ/mol (gas phase, no zero-point energy; best shapes found)

| isomer | energy |
|---|---|
| C[C@H]1CCC[C@@H](C)N1 | 0 |
| C/C=N/C(C)CCC | 58 ± 2 |
| C=CCCCC(C)N | 85 ± 2 |

| isomer | energy |
|---|---|
| C=C1CCC(=O)C1(O)CS | 0 |
| C=C1CC=C(O)C1(O)CS | 32 ± 3 |
| C=C1CC[C@]2(O)O[C@]12CS | 58 ± 3 |
| C=C(CC=C=O)C(O)CS | 98 ± 3 |

| isomer | energy |
|---|---|
| CN1C(=N)[C@H]2C[C@@H]1N=CO2 | 0 |
| C/N=C1\N[C@H]2NC=C[C@@H]1O2 | 40 ± 3 |
| CNC(=N)C1=CC=NCO1 | 48 ± 3 |
| CNC(=N)C1C=CN=CO1 | 50 ± 3 |
| CNC(=N)/C=C\C=N/C=O | 68 ± 3 |
| CNC(=N)[C@]12CC=N[C@H]1O2 | 83 ± 3 |

| isomer | energy |
|---|---|
| CC(=O)C(/C=N\O)=C\N | 0 |
| CC1(O)ON=C/C1=C/N | 5 ± 3 |
| CC(=O)O/N=C\C=C\N | 6 ± 3 |
| CC1(O)ON[C]/C1=C/N | 142 ± 3 |

| isomer | energy |
|---|---|
| C=C1CC(=O)C1Br | 0 |
| C=C1OC(=C)C1Br | 56 ± 2 |
| C=C1C=C(CBr)O1 | 80 ± 2 |
| C=C(Br)C1OC1=C | 113 ± 2 |
| C=C1O[C@H]2C[C@@]12Br | 126 ± 2 |
| BrC1[C@]23CC[C@@]12O3 | 250 ± 2 |
| C=C1[OH+]C([CH2-])=C1Br | 323 ± 2 |

| isomer | energy |
|---|---|
| C=CC(=C)OP(N)F | 0 |
| C=C1OP(N)CC1F | 52 ± 2 |
| NP1CC(=O)C(F)C1 | 82 ± 2 |
| NP1C[C@H]2C[C@@]2(F)O1 | 104 ± 2 |
| C=C(OP=N)C(C)F | 131 ± 2 |
| CC(=O)C(F)CP=N | 165 ± 2 |
| C=C(O)C(F)/C=P/N | 196 ± 2 |
| C=C(O)C(F)CP=N | 214 ± 2 |

| isomer | energy |
|---|---|
| CCC12CN1C=NO2 | 0 |
| C/C=C(C)\N=C\N=O | 59 ± 9 |
| C/C=C/C/N=C/N=O | 79 ± 9 |
| C/C=C1/CN1/C=N\O | 114 ± 2 |
| C=C1[N-]C=N[OH+]C1C | 127 ± 2 |

| isomer | energy |
|---|---|
| CCC(N)OC=O | 0 |
| CC/C(N)=C\OO | 349 ± 2 |
| CCC(N)C1OO1 | 351 ± 2 |

| isomer | energy |
|---|---|
| CCN[C@H]1O[C@@](C)(O)CN1C | 0 |
| C/C=N/CN(C)CC(C)(O)O | 37 ± 3 |
| CCN1CN(C)CC(C)(O)O1 | 152 ± 3 |
| C/C=N\OC(C)(O)CN(C)C | 174 ± 3 |
| CCN(O)CN(C)CC(C)=O | 195 ± 3 |

| isomer | energy |
|---|---|
| NC(=S)CC/N=C/Cl | 0 |
| N=C1CCNC(Cl)S1 | 1 ± 2 |
| N=C(S)CC/N=C\Cl | 44 ± 2 |